Computed reactions and barriers (gas phase, electronic energies; products apart)

reactant: CCO[CH:1]([CH3:2])[O:3]C#[N:4]
product: C(=[O:3])=[NH:4].CCO[CH:1]=[CH2:2]
bonds: broken C1–O3, C2–H5; formed N4–H5
barrier: 26.6 ± 0.6 kcal/mol
reaction energy: -2.0 ± 0.6 kcal/mol

reactant: CCO[CH:1](C)[O:2]C#[N:3]
product: CCO[CH:1](C)[N:3]=C=[O:2]
bonds: broken C1–O2; formed C1–N3
barrier: 27.0 ± 0.6 kcal/mol
reaction energy: -22.0 ± 0.6 kcal/mol

reactant: C[CH2:1][O:2][CH:3](C)[O:4]C#[N:5]
product: C[CH2:1][N:5]=C=[O:4].C[CH:3]=[O:2]
bonds: broken C1–O2, C3–O4; formed C1–N5
barrier: 60.1 ± 0.6 kcal/mol
reaction energy: -12.3 ± 0.6 kcal/mol

reactant: C[CH2:1][O:2][CH:3](C)[O:4]C#N
product: C[CH2:1][O:4]C#N.C[CH:3]=[O:2]
bonds: broken C1–O2, C3–O4; formed C1–O4
barrier: 67.5 ± 0.6 kcal/mol
reaction energy: 12.4 ± 0.6 kcal/mol

reactant: CC(O[CH2:1]C)O[C:2]#[N:3]
product: C[C@@H]1O[C@H:1](C)[C:2](=[NH:3])O1
bonds: broken C1–H4; formed C1–C2, N3–H4
barrier: 83.5 ± 0.6 kcal/mol
reaction energy: -21.8 ± 0.6 kcal/mol

reactant: COC1C[NH:1]/C1=[CH:2]\[SH:3]
product: COC1C[N:1]=C1[CH2:2][SH:3]
bonds: broken N1–H4, S3–H5; formed C2–H5, S3–H4
barrier: 39.1 ± 0.6 kcal/mol
reaction energy: -2.0 ± 0.6 kcal/mol

reactant: C[O:1][CH:2]1C[NH:3]/[C:4]1=C\S
product: C[OH+:1][CH-:2]C[N:3]=[C:4]=CS
bonds: broken C2–C4, N3–H5; formed O1–H5
barrier: 103.0 ± 0.6 kcal/mol
reaction energy: 79.8 ± 0.6 kcal/mol

reactant: N#C[C@@]12[C@@](S)([BH2-][NH2+:2]1)C=[N:1]2
product: N#C[C@@]12[C@@](S)([BH2-][NH:2]1)C=[NH+:1]2
bonds: broken N2–H3; formed N1–H3
barrier: 42.5 ± 0.7 kcal/mol
reaction energy: 15.9 ± 0.6 kcal/mol

reactant: N#C[C@@]12N=[CH:3][C@:1]1([SH:2])[BH2-][NH2+]2
product: N#CC1(N=[CH2:3])[NH2+][BH2-][C:1]1=[S:2]
bonds: broken C1–C3, S2–H4; formed C3–H4
barrier: 77.3 ± 0.6 kcal/mol
reaction energy: -2.8 ± 0.7 kcal/mol

reactant: CN/C(N=[C:2]=O)=[CH:1]/Cl
product: CNC1=N[C:2](=O)[CH:1]1Cl
bonds: formed C1–C2
barrier: 34.0 ± 0.6 kcal/mol
reaction energy: 4.0 ± 0.6 kcal/mol

reactant: Cl/C=C(\N=[C:2]=[O:3])N[CH3:1]
product: Cl/C=C1\N=[C:2]([OH:3])[CH2:1]N1
bonds: broken C1–H4; formed C1–C2, O3–H4
barrier: 85.4 ± 0.6 kcal/mol
reaction energy: 0.2 ± 0.6 kcal/mol

reactant: C/C(=C(/N=[S:2])C(C)C)[CH2:1]F
product: CC(/C(=N\[SH:2])C(C)C)=[CH:1]\F
bonds: broken C1–H3; formed S2–H3
barrier: 13.6 ± 2.1 kcal/mol
reaction energy: -16.3 ± 2.1 kcal/mol

reactant: C/C(=C(/N=[S:3])C(C)C)[CH2:1][F:2]
product: Cc1c(C(C)C)n[s:3][cH:1]1.[FH:2]
bonds: broken C1–F2, C1–H4; formed C1–S3, F2–H4
barrier: 37.4 ± 2.1 kcal/mol
reaction energy: -49.6 ± 2.1 kcal/mol

reactant: CC(C)/C(N=[S:3])=[C:1](\C)[CH2:2]F
product: CC(C)C1=N[S:3][C@@H:2](F)[C@H:1]1C
bonds: broken C2–H4; formed C1–H4, C2–S3
barrier: 50.7 ± 2.1 kcal/mol
reaction energy: -40.8 ± 2.1 kcal/mol

reactant: C[C@@H](F)[C@:2](CO)([NH:1]C)[OH:3]
product: CC(F)[C:2](CO)=[O:3].C[NH2:1]
bonds: broken N1–C2, O3–H4; formed N1–H4
barrier: 41.8 ± 0.6 kcal/mol
reaction energy: 11.3 ± 0.6 kcal/mol